Calculated reactions (electronic energies, gas phase; relative to separate molecules; closed-shell steps only; from a machine-learned potential)

reaction, barrier (kcal/mol)
BC.C[Si](C)(C)CS -> CBC(S)[Si](C)(C)C.[H][H] | 22 ± 1
BC.C[Si](C)(C)CS -> BC(S)[Si](C)(C)C.C | 30 ± 1
BC.C[Si](C)(C)CS -> BC[Si](C)(C)CS.C | 76 ± 1
BC.C[Si](C)(C)CS -> BC[Si](C)(C)C.CS | 81 ± 1
CCC(F)(CBr)ONC=S -> CCC(F)(CBr)O/N=C/S | 35 ± 1
CCC(F)(CBr)ONC=S -> CC/C(=C\Br)ONC=S.F | 57 ± 1
CCC(F)(CBr)ONC=S -> C/C=C(/F)CBr.ONC=S | 64 ± 1
CCC(F)(CBr)ONC=S -> CCC(=O)CBr.N=CSF | 67 ± 1
C=C1CCN=C(F)[Si]1(O)NO -> C=C1CCN=C(F)[Si](O)(O)N1 | 41 ± 1
C=C1CCN=C(F)[Si]1(O)NO -> C=C1CCN=C(F)N[Si]1(O)O | 44 ± 2
C=C1CCN=C(F)[Si]1(O)NO -> C=C(CC/N=C/F)[Si]1(O)NO1 | 62 ± 1
C=C1CCN=C(F)[Si]1(O)NO -> C=C1CCN[C@]2(F)O[Si@]12NO | 74 ± 1
C=C1CCN=C(F)[Si]1(O)NO -> O[Si@]12NOC[C@@H]1CCN=C2F | 75 ± 1
C=C1CCN=C(F)[Si]1(O)NO -> C=C(CC/N=C/F)/[Si](O)=N/O | 82 ± 1
CP(C)C.SCS -> C.CP(C)SCS | 70 ± 1
CP(C)C.SCS -> C.CP(C)C(S)S | 96 ± 1
C[C@H]1[C@@H]2C[C@@H]2C[C@@H]1O -> CC1=C[C@H](C)C[C@@H]1O | 74 ± 1
C[C@H]1[C@@H]2C[C@@H]2C[C@@H]1O -> CC[C@@H]1C[C@@H]1CC=O | 84 ± 1
C[C@H]1[C@@H]2C[C@@H]2C[C@@H]1O -> C[C@H]1C[C@H]1[C@H](C)C=O | 84 ± 1
C[C@H](/C=N/O)[C@H](O)CS -> C[C@H]1[C@H](O)CS[C@H]1NO | 48 ± 1
C[C@H](/C=N/O)[C@H](O)CS -> C[C@H](C#N)[C@H](O)CS.O | 61 ± 1
C[C@H](/C=N/O)[C@H](O)CS -> C[C@H]1[C@@H](CS)O[C@@H]1NO | 69 ± 1
C[C@H](/C=N/O)[C@H](O)CS -> CC(=C/CS)/C=N/O.O | 75 ± 1
C[C@H](/C=N/O)[C@H](O)CS -> C[C@H](CN=O)[C@H](O)CS | 78 ± 1
C[C@H](/C=N/O)[C@H](O)CS -> C=C(O)C(C)/C=N/O.S | 79 ± 2
C[C@H](/C=N/O)[C@H](O)CS -> C=S.CC(/C=N/O)CO | 84 ± 1
C[C@H](/C=N/O)[C@H](O)CS -> CC/C=N/O.O=CCS | 92 ± 1
C[C@H](/C=N/O)[C@H](O)CS -> CC(C=O)/C=N/O.CS | 104 ± 1